Partners for BrC1C=CCC1: lowest calculated barriers found (gas phase, electronic energies; relative to separate molecules; ±0.7 kcal/mol)

| partner | products | barrier (kcal/mol) | reaction energy (kcal/mol) |
|---|---|---|---|
| 1,3-butadiene | Br[C@@H]1CC[C@H]2CC=CC[C@H]21 | 21.4 | -40.5 |
| 2-methoxybutadiene | COC1=CC[C@@H]2CC[C@@H](Br)[C@@H]2C1 | 22.9 | -41.2 |
| formic acid | O=CO[C@@H]1CC[C@@H](Br)C1 | 31.8 | -14.4 |
| hydrogen chloride | Cl[C@@H]1CC[C@@H](Br)C1 | 35.5 | -16.7 |
| N,N-dimethylvinylamine | C[C@@H]([C@@H]1C=CC[C@@H]1Br)N(C)C | 39.0 | -17.2 |
| ethanol | CCO[C@@H]1CC[C@H](Br)C1 | 53.1 | -14.1 |